Loss of formaldehyde, calculated barrier and reaction energy (gas phase, electronic energies; reactants and products apart; closed-shell steps only)

(barrier, reaction energy; kJ/mol)
C[C@H](N)[C@@H](C=O)OCF>>C=O.C[C@H](N)[C@H](F)C=O  314 ± 3  80 ± 3
OCCC(F)C(=C=S)CF>>C=O.CC(F)C(=C=S)CF  399 ± 3  70 ± 3
CCNC1(CNCO)CO1>>C=O.CCNC1(CN)CO1  187 ± 3  70 ± 3
C=CC=C=COC>>C#CCC=C.C=O  239 ± 2  65 ± 1
C=CCC=C=COC>>C#CCCC=C.C=O  224 ± 2  47 ± 1
C=C=COC>>C#CC.C=O  220 ± 1  35 ± 1
CO[Si@H](C)C(=N)[C@H](CO)N=S>>C=O.CO[SiH](C)C(=N)/C=N/S  132 ± 9  5 ± 9
NC(C#CF)CO>>C=O.NC=C=CF  178 ± 2  13 ± 2
CC(C)=C(C)OC(C)CO>>C=O.CCOC(C)=C(C)C  438 ± 2  96 ± 2
C#CCSCO.OCCCF>>C=C1CS1.C=O.OCCCF  199 ± 3  44 ± 3
NC(C#CF)CO>>C=O.NCC#CF  399 ± 2  90 ± 2
COC(F)/C(SC)=C(/O)CO>>C=O.CS/C(=C\F)C(O)CO  240 ± 3  105 ± 3
C[C@H]1CON(C)[C@@](C)(CO)O1>>C=O.C[C@H]1CON(C)[C@H](C)O1  418 ± 3  91 ± 3
CCNC(=O)N(OC)C(C)N>>C=O.CCN/C(O)=N\C(C)N  233 ± 3  -8 ± 3
COCC=C=C(C)CN>>C=C/C=C(\C)CN.C=O  191 ± 3  -20 ± 3